Calculated start, saddle point and product (gas phase, no zero-point energy; ±2 kJ/mol)

OC1(O)C[C@H]2C[C@@H]1C2 → O.O=C1C[C@H]2C[C@@H]1C2 (loss of water)

Start (Å)
O 1.974 0.668 0.319
C 0.570 0.707 0.389
O 0.161 1.761 1.229
C -0.151 0.842 -0.971
C -0.885 -0.503 -0.983
C -1.435 -0.570 0.463
C 0.068 -0.669 0.817
C 0.221 -1.473 -0.497
H 2.266 1.516 -0.028
H 0.585 1.621 2.081
H -0.825 1.697 -0.969
H 0.564 0.939 -1.788
H -1.506 -0.724 -1.847
H -1.959 -1.502 0.661
H -1.992 0.285 0.842
H 0.435 -1.030 1.775
H -0.143 -2.492 -0.393
H 1.188 -1.449 -0.995

Saddle point (Å), 193 kJ/mol above the start
O 0.582 1.185 1.925
C 0.869 0.240 0.507
O 2.136 0.121 0.805
C 0.378 0.972 -0.757
C -0.727 -0.014 -1.150
C -1.441 -0.249 0.204
C -0.100 -0.915 0.588
C -0.028 -1.375 -0.899
H 0.530 2.116 1.680
H 1.697 0.824 1.796
H 1.195 1.026 -1.474
H 0.003 1.976 -0.562
H -1.276 0.189 -2.064
H -2.246 -0.976 0.123
H -1.755 0.618 0.783
H 0.029 -1.590 1.427
H -0.686 -2.222 -1.084
H 0.956 -1.540 -1.332

Product (Å), 4 kJ/mol from the start
O 1.889 2.980 0.635
C 0.591 -0.039 0.684
O 1.457 0.294 1.459
C -0.060 0.786 -0.427
C -1.015 -0.296 -0.940
C -1.576 -0.879 0.380
C -0.108 -1.367 0.573
C -0.094 -1.541 -0.976
H 2.455 3.540 1.166
H 1.909 2.115 1.068
H 0.685 1.111 -1.151
H -0.549 1.670 -0.022
H -1.661 -0.039 -1.771
H -2.247 -1.719 0.214
H -1.989 -0.191 1.116
H 0.187 -2.143 1.270
H -0.621 -2.444 -1.272
H 0.862 -1.459 -1.493

Changing bonds at start, saddle and product (Å; atoms numbered as listed): O1–C2 1.41, 1.73, 3.29; O3–H10 0.96, 1.29, 1.92; O1–H10 2.44, 1.18, 0.97


CC(=O)NC(CS)OC(C)=O → CC(=O)/N=C\CS.CC(=O)O (loss of acetic acid)

Start (Å)
C 1.166 -2.224 -2.068
C 0.150 -1.642 -1.131
O -0.554 -2.286 -0.391
O 0.126 -0.300 -1.188
C -0.834 0.323 -0.314
C -0.997 1.749 -0.803
N -0.449 0.210 1.063
C 0.603 0.889 1.627
C 0.995 0.402 3.000
O 1.173 1.806 1.072
S -1.868 1.835 -2.386
H 0.727 -3.079 -2.574
H 1.509 -1.486 -2.785
H 2.011 -2.576 -1.481
H -1.769 -0.223 -0.417
H -0.023 2.202 -0.956
H -1.522 2.334 -0.052
H -0.709 -0.662 1.494
H 1.800 -0.325 2.894
H 0.169 -0.068 3.527
H 1.370 1.244 3.573
H -3.090 1.572 -1.909

Saddle point (Å), 136 kJ/mol above the start
C 1.326 -2.522 -1.758
C 0.489 -1.560 -0.965
O 0.066 -1.976 0.173
O 0.232 -0.432 -1.451
C -1.117 0.570 -0.217
C -1.025 1.930 -0.824
N -0.677 0.201 0.965
C 0.149 1.023 1.757
C 0.906 0.252 2.796
O 0.212 2.223 1.625
S -1.703 1.980 -2.503
H 0.676 -3.315 -2.125
H 1.789 -2.019 -2.600
H 2.074 -2.978 -1.116
H -1.824 -0.110 -0.676
H 0.015 2.241 -0.863
H -1.534 2.648 -0.185
H -0.400 -0.983 0.787
H 1.561 -0.470 2.306
H 0.212 -0.314 3.416
H 1.489 0.934 3.405
H -2.931 2.373 -2.153

Product (Å), 53 kJ/mol from the start
C 1.123 -3.964 -0.508
C 0.664 -2.540 -0.614
O -0.029 -2.150 0.458
O 0.886 -1.820 -1.559
C -0.486 1.024 -1.024
C -0.462 2.455 -1.451
N -0.501 0.594 0.179
C -0.567 1.489 1.271
C 0.462 1.227 2.330
O -1.443 2.319 1.368
S -2.158 2.980 -1.840
H 0.303 -4.622 -0.790
H 1.959 -4.126 -1.178
H 1.398 -4.196 0.518
H -0.498 0.271 -1.806
H 0.092 2.555 -2.382
H -0.031 3.108 -0.699
H -0.255 -1.195 0.346
H 1.439 1.080 1.875
H 0.206 0.306 2.851
H 0.479 2.051 3.035
H -2.598 2.852 -0.582

Bond lengths, start to saddle to product (Å; atoms in order): O4–C5 1.44, 2.08, 3.20; N7–H18 1.01, 1.23, 1.81; O3–H18 2.49, 1.26, 0.99


CC1C=C(Cl)CCS1 → C=C/C(Cl)=C\C(C)S

Start (Å)
C 1.378 1.648 1.264
C 0.207 0.987 0.546
C 0.611 0.541 -0.831
C 0.253 -0.604 -1.408
Cl 0.876 -0.993 -2.986
C -0.653 -1.655 -0.845
C -1.447 -1.148 0.347
S -0.382 -0.378 1.579
H 2.214 0.955 1.344
H 1.707 2.526 0.709
H 1.089 1.963 2.266
H -0.607 1.712 0.462
H 1.256 1.216 -1.380
H -1.337 -1.980 -1.632
H -0.056 -2.525 -0.564
H -1.958 -1.970 0.845
H -2.200 -0.425 0.031

Saddle point (Å), 314 kJ/mol above the start
C 1.378 1.595 1.174
C 0.248 0.900 0.433
C 0.627 0.507 -0.952
C 0.112 -0.618 -1.516
Cl 0.793 -1.135 -3.035
C -0.813 -1.521 -0.932
C -1.619 -1.073 0.237
S -0.286 -0.599 1.432
H 2.257 0.953 1.229
H 1.652 2.490 0.616
H 1.086 1.890 2.179
H -0.656 1.507 0.498
H 1.496 0.980 -1.385
H -1.179 -2.347 -1.522
H 0.299 -1.561 0.465
H -2.163 -1.892 0.701
H -2.276 -0.207 0.127

Product (Å), 91 kJ/mol from the start
C 0.669 1.585 1.072
C 0.502 0.077 0.929
C 0.977 -0.412 -0.401
C 0.208 -0.948 -1.353
Cl 0.969 -1.542 -2.807
C -1.244 -1.151 -1.338
C -2.127 -0.203 -1.015
S 1.360 -0.820 2.269
H 1.711 1.867 0.921
H 0.068 2.106 0.326
H 0.367 1.912 2.065
H -0.543 -0.196 1.073
H 2.042 -0.340 -0.586
H -1.587 -2.131 -1.646
H 2.577 -0.323 2.014
H -3.186 -0.412 -1.015
H -1.812 0.800 -0.765

Changing bonds at start, saddle and product (Å; atoms numbered as listed): C6–H15 1.09, 1.79, 5.15; C7–S8 1.80, 1.85, 4.83; S8–H15 3.05, 1.48, 1.34